Computed reactions, easiest found (gas phase, electronic energies; machine-learned potential)

product, barrier, reaction energy (kcal/mol)

# CC(C)=C1C[Si]1(C)C=O
C=C1C(C)(C)[Si]1(C)C=O	33.9 ± 2.1	6.4 ± 0.6
C=C(C)C(=C)[SiH](C)C=O	45.1 ± 2.1	-12.6 ± 0.6